Isomers, calculated energies in kJ/mol (electronic energies, gas phase; best shapes found; from a machine-learned potential)

COC/[O+]=C(\C)C(C)C  0
COC/[O+]=C\CC(C)C  53 ± 2
CC(C)C1C[O+](C)CO1  54 ± 2
COCOCC[C+](C)C  123 ± 2
COC[O+]1CC1C(C)C  125 ± 2
C[CH+]C(C)COCOC  171 ± 2

C=C=C(Br)C(=C)C(C)=N  0
C=C=C(Br)C(=C)C(=C)N  14 ± 3
C=C=C(Br)C1=C(N)CC1  19 ± 3

CCPBr  0
CPCBr  64 ± 1
CC(P)Br  81 ± 1

CN/N=c1\c(=O)o[nH]sc1=N  0
C=N/N=C1/C(=N)SNOC1O  91 ± 3
C=N/N=C(/C#N)C(O)ONS  115 ± 3
C=N/N=C(\C=O)C(=N)SNO  120 ± 3
C=NN/C(=C\O)C(=N)SN=O  121 ± 3
N=C1SNOCN/N=C/1C=O  157 ± 3

CC1=[O+]C(C)(CO)S[BH2-]1  0
C=C1[BH2-][SH+]C(C)(CO)O1  56 ± 3
BSC(C)(CO)OC=C  56 ± 3
C=C(CO)[SH+][BH2-]C(C)=O  59 ± 3
C=C1[BH2-]SC(C)(CO)[OH+]1  130 ± 3

CC1CCCC1=O  0
CC1(O)C=CCC1  55 ± 1
CC1=CCCC1O  56 ± 1
C=C1CCCC1O  72 ± 1
C[C@]12CCC[C@H]1O2  87 ± 1
C/C=C/CCC=O  95 ± 1

CC1(C)C[C@H]2C[C@]1(C)CO2  0
CC1(C)CC=CC1(C)CO  22 ± 2
C=C(C)[C@@]1(C)CO[C@@H](C)C1  47 ± 2
C=C1COC(CC(C)C)C1  56 ± 2

BOC(C)C(C)=O  0
BOC(=C)C(C)O  60 ± 2
BO[C@]1(C)O[C@@H]1C  77 ± 2
BO[C@]1(O)C[C@@H]1C  85 ± 2

C=CC(=O)C#N  0
N#CC1=CCO1  108 ± 2
N=C=C1C=CO1  241 ± 2
N#C[C-]1CC=[O+]1  274 ± 2

CCC/C=C/Pc1ccco1  0
c1coc(PCC2CCC2)c1  22 ± 3
C1=C[C@H]2O[C@H]1PC[C@H]1CC[C@H]12  220 ± 3